Calculated reaction path (gas phase, no zero-point energy; ±3 kJ/mol)

CC1=C(O[SiH3])CCC1=O → CC1=C(O[SiH3])CC=C1O ([1,3] hydrogen shift)

Start (Å)
C -0.5 -2.3 0.9
C -0.6 -0.8 0.7
C 0.1 -0.1 -0.1
O 1.0 -0.6 -1.0
Si 1.9 0.2 -2.2
C -0.2 1.4 -0.1
C -1.2 1.5 1.1
C -1.4 0.1 1.6
O -2.1 -0.2 2.5
H -1.5 -2.7 0.7
H 0.2 -2.8 0.3
H -0.3 -2.5 2.0
H 2.8 1.2 -1.5
H 2.6 -0.8 -2.9
H 1.0 1.0 -3.1
H 0.8 1.9 0.1
H -0.6 1.8 -1.0
H -2.1 1.9 0.8
H -0.8 2.1 1.9

Saddle point (Å), 313 kJ/mol above the start
C -0.5 -2.3 0.9
C -0.6 -0.8 0.7
C 0.1 -0.1 -0.3
O 1.0 -0.6 -1.1
Si 1.9 0.2 -2.2
C -0.1 1.4 -0.1
C -1.1 1.5 1.0
C -1.3 0.2 1.5
O -1.8 0.1 2.6
H -1.5 -2.8 0.7
H 0.3 -2.7 0.3
H -0.4 -2.4 2.0
H 2.8 1.1 -1.5
H 2.7 -0.9 -2.9
H 1.0 0.9 -3.2
H 0.8 1.9 0.1
H -0.5 1.9 -1.1
H -2.1 2.0 0.7
H -1.5 1.4 2.5

Product (Å), +74 kJ/mol from the start
C -0.4 -2.1 1.1
C -0.5 -0.7 0.7
C 0.2 -0.1 -0.3
O 1.0 -0.7 -1.2
Si 1.9 0.1 -2.3
C -0.2 1.4 -0.3
C -1.1 1.6 0.8
C -1.3 0.3 1.4
O -2.0 -0.0 2.5
H -1.4 -2.6 1.0
H 0.3 -2.7 0.5
H -0.1 -2.2 2.1
H 2.9 1.0 -1.7
H 2.6 -1.0 -3.0
H 1.1 0.9 -3.2
H 0.7 2.0 -0.2
H -0.6 1.7 -1.3
H -1.6 2.5 1.1
H -2.5 0.7 2.8

Changing bonds at start, saddle and product (Å; atoms numbered as listed): C7-H19 1.09, 1.52, 2.53; O9-H19 2.76, 1.30, 0.96